[1,5] shift of a group, calculated reaction energy (electronic energies, gas phase; closed-shell steps only; ±3 kJ/mol)

reaction energy in kJ/mol
CCC(C(=O)Br)=C1CC1 | C=C1COC(Br)=C1CC | -34
CN/C=C(/P)C(=O)F | CO/C(F)=C(/P)C=N | 149
N#Cc1ccc(C[O-])cc1 | C=C1C=CC([O-])(C#N)C=C1 | 86
C=C1SCN=C1Cl | C=N/C(Cl)=C1/CS1 | 150
C/C=C/C(CCC)=N\OCC | CCC/C(=C/C(C)CC)N=O | 37
[O-]Cc1ccc(C(F)(F)F)cc1 | C=C1C=CC([O-])(C(F)(F)F)C=C1 | 67